Isomers, calculated energies in kJ/mol (electronic energies, gas phase; best shapes found)

| isomer | energy |
|---|---|
| CC(C)(O)COC(=O)CN | 0 |
| C[C@@]1(O)CO[C@H](CN)OC1 | 56 ± 3 |
| COC(CN)OCC(C)=O | 126 ± 3 |
| CC(O)(CO)CO/C=C/N | 139 ± 3 |

| isomer | energy |
|---|---|
| SC1=CN=CCNC1CCl | 0 |
| S=C1[C@H](CCl)NC[C@@H]2N[C@H]12 | 5 ± 3 |
| C=CNC(CCl)C(S)=C=N | 64 ± 3 |
| SC1=C2N[C@H]2CN[C@H]1CCl | 141 ± 3 |
| SC1=C2[NH2+][C@H]2[CH-]N[C@H]1CCl | 391 ± 9 |

| isomer | energy |
|---|---|
| C=C/C=C(/OCCl)SC | 0 |
| CSCC1C=C1OCCl | 142 ± 3 |
| CSC/C=C\[C]OCCl | 176 ± 3 |

| isomer | energy |
|---|---|
| COC(=N)C(C)ON=C=S | 0 |
| C/C=C(\NC(=S)N=O)OC | 63 ± 3 |
| C/C=C(\N=C(/[S-])N=O)[OH+]C | 266 ± 3 |

| isomer | energy |
|---|---|
| C=C(CCF)C(=S)S | 0 |
| C=CCC(F)C(=S)S | 3 ± 2 |
| C[C@]12C[C@H](F)[C@@]1(S)S2 | 23 ± 2 |
| C=C1CC(F)C1(S)S | 47 ± 2 |

| isomer | energy |
|---|---|
| C[C@]1(Cl)CNS[C@@H]1[C@H](N)ON | 0 |
| C[C@](Cl)(C=N)[C@H](S)[C@H](N)ON | 20 ± 3 |
| C[C@](Cl)(CN)C(=S)[C@H](N)ON | 28 ± 3 |